Isomers by computed energy, kcal/mol (gas phase, no zero-point energy; best shapes found; from a machine-learned potential, ±0.6 kcal/mol)

C=C=C1[SiH2]COC1(Cl)CNC < C=C=C([SiH2]CO)/C(Cl)=C/NC < C#C/C([SiH2]CO)=C(/Cl)CNC
0, 4, 14

C#CC1COC(=O)S1 < S=C1OCC2C=C2O1 < S=C1O[C]C=CCO1
0, 56, 62

C[C@H](S)C[Si@H](N)NN < CC(CN)S[SiH2]NN < CC(S)CN[SiH2]NN < NCC(S)C[SiH2]NN
0, 14, 15, 32

CNCC(C)CNC(C)=O < C=NC(C)OC(C)(C)NC < C=N[C@H](C)O[C@@H](C)CNC
0, 30, 37